Isomers by computed energy, kcal/mol (gas phase, no zero-point energy; best shapes found; from a machine-learned potential, ±0.6 kcal/mol)

NC(=S)C=O  0
N=C(S)C=O  12
N=C1SC1O  28
O/C=C1\NS1  53

C=C1[BH2-][O+]=C(C)OCC1  0
BC1(C)CCOC(=C)O1  30
BC(C)(C=C)OC(=C)O  39
[BH3-]C1COC(=C)[O+]=C1C  44
[BH3-]CC1=[O+]C(=C)OCC1  46